Calculated reactions, lowest barriers found (electronic energies, gas phase; ±3 kJ/mol)

reaction, barrier, reaction energy (kJ/mol)
CC(=S)N1SC1(C)C=C=S>>CC1=CC(=S)SC(C)=NS1,88,-109
CC(=S)N1SC1(C)C=C=S>>CC1=NSC(C)(C=C=S)S1,157,-114
CC(=S)N1SC1(C)C=C=S>>C=C(C=C=S)S/N=C(\C)S,174,-24